[1,3] hydrogen shift, calculated barrier and reaction energy (gas phase, electronic energies; closed-shell steps only; ±2 kJ/mol)

(barrier, reaction energy; kJ/mol)
CO/C=C1\COCC1=O | CO/C=C1\COC=C1O | 336 | 53
COC1=CCC(=O)C(=O)O1 | COc1ccc(O)c(=O)o1 | 275 | -58
C/C=C/N=N/[SiH](C)CN | C/C=C/N/N=[Si](/C)CN | 256 | 77
CNC1CC(O)=N1 | CNC1CC(=O)N1 | 209 | -62
C=C(C)C(=C=CC)C=O | C=C/C=C(/C=O)C(=C)C | 300 | -51
C=C(NN)SC | CS/C(C)=N\N | 218 | -61
N[C@@]1([C@H](Cl)C(=O)O)C[C@@H]1[SiH3] | N[C@@]1(C(Cl)=C(O)O)C[C@@H]1[SiH3] | 302 | 76
CC(C)C(=O)C(N)Br | CC(C)=C(O)C(N)Br | 310 | 48
NCC(=O)C=C(N)N | N=C([NH3+])/C=C(\[O-])CN | 217 | 130
CC/N=C(C)\C=C(\N)O | CC/N=C(/C)CC(=N)O | 246 | -32